Loss of methanol: 6 computed examples (gas phase, electronic energies; relative to separate molecules; closed-shell steps only)

barrier in kcal/mol
CO[C@@]1(O)C(=O)C[C@@H]1O>>CO.O=C1CC(O)C1=O  45.4 ± 0.4
COCC(C=O)/C=C/C(=O)O>>C=C(C=O)/C=C/C(=O)O.CO  48.2 ± 0.4
COCOCCC(=O)O.CS>>C=[O+]CCC(=O)O.CO.C[S-]  67.6 ± 2.2
COCCOCOCC#N>>C=COCOCC#N.CO  75.8 ± 0.7
COC(=O)COCOCCN>>CO.NCCOCOC=C=O  80.0 ± 0.8
CO/C(C)=C1/CC1(C)C>>C=C=C1CC1(C)C.CO  82.7 ± 0.4